Loss of hydrogen fluoride, calculated reaction energy and barrier (electronic energies, gas phase; products apart, ions in contact; closed-shell steps only; ±0.6 kcal/mol)

reaction energy, barrier in kcal/mol
C=C1N=N/C1=C(/C)F | C=C=C1N=NC1=C.F | 27 | 79
CC=C=C(Cl)CCF | C=CC(Cl)=C=CC.F | 10 | 63
FC1(C2CCO2)CC1 | C1CC(=C2CC2)O1.F | 21 | 75
NC1=CCC(F)O1 | F.Nc1ccco1 | 6 | 54
NCC(F)(Br)CO | F.N/C=C(\Br)CO | 10 | 63
N=C[C@H]1CCC[C@@H]1F | F.N=CC1=CCCC1 | 9 | 58
O=C1CC(CF)C(=O)O1 | C=C1CC(=O)OC1=O.F | 11 | 61
CC(C)(F)C(=N)C(C)(O)Cl | C=C(C)C(=N)C(C)(O)Cl.F | 13 | 63
CC1(F)CN(CF)CCN1 | CC1=CN(CF)CCN1.F | 17 | 80
CO[C@H](C)C#C[C@@H](C)F | CC=C=C=C(C)OC.F | 12 | 69
N[C@H]1CC[C@](O)(F)C1 | F.NC1CC=C(O)C1 | 19 | 52
N[C@]1(F)CO[C@H]2C[C@H]21 | F.N=C1CO[C@H]2C[C@@H]12 | 14 | 41
C/C=C(\S)C(F)(S)OC | C/C=C(\S)C(=S)OC.F | -1 | 36
FC(F)(F)[C@H]1C[C@@]12C=CC=[S+]2 | F.FC(F)=C1CC12C=CC=[S+]2 | 34 | 81
CCNC(F)=C=CCF | CCNC#C/C=C\F.F | 12 | 59